Computed reactions and their energies (gas phase, electronic energies; relative to separate molecules; ±4 kJ/mol)

reaction, reaction energy (kJ/mol)
C#COC1CO1.OCC(F)(Cl)Cl>>C#COC(CO)OCC(F)(Cl)Cl,-127
C#COC1CO1.OCC(F)(Cl)Cl>>C=C(OCC(F)(Cl)Cl)OC1CO1,-182
C#COC1CO1.OCC(F)(Cl)Cl>>FC(Cl)(Cl)COC[C]OC1CO1,+30